Easiest reactions found, calculated (gas phase, electronic energies; ±3 kJ/mol)

Start: C=C(N)NC1CCC(C)=C1C
→ CC1=CCCC1(C)CC(=N)N: barrier 175 kJ/mol   reaction energy -45 kJ/mol
→ C=C([NH3+])[N-]C1CCC(C)=C1C: barrier 219 kJ/mol   reaction energy 179 kJ/mol
→ C=C([NH-])[NH2+]C1CCC(C)=C1C: barrier 224 kJ/mol   reaction energy 161 kJ/mol
→ CC1=C(C)C(/N=C(/C)N)CC1: barrier 225 kJ/mol   reaction energy -36 kJ/mol